Calculated reactions, lowest barriers found (gas phase, no zero-point energy; relative to separate molecules; products apart, ions in contact; closed-shell steps only; machine-learned potential)

{"reactant": "CC/C=C\\C(O)Br", "reactions_kcal_mol": [{"product": "Br.CC/C=C\\C=O", "barrier": 20.6, "reaction_energy": 10.0, "error": 0.5, "type": "loss of hydrogen bromide"}, {"product": "Br.C/C=C/C=C/O", "barrier": 29.1, "reaction_energy": 14.4, "error": 0.5, "type": "loss of hydrogen bromide"}, {"product": "Br.C/C=C\\C=C\\O", "barrier": 31.2, "reaction_energy": 15.2, "error": 0.5, "type": "loss of hydrogen bromide"}, {"product": "CCC(Br)/C=C/O", "barrier": 33.5, "reaction_energy": -2.9, "error": 0.5, "type": "[1,3] shift of a group"}, {"product": "CC[C@H]1[C@H](O)[C@H]1Br", "barrier": 47.1, "reaction_energy": 10.7, "error": 0.5}, {"product": "C/C=C/C=C/Br.O", "barrier": 70.1, "reaction_energy": 10.6, "error": 0.5, "type": "loss of water"}]}

* * *

{"reactant": "C=C=C(O)C(C)(O)[SiH3]", "reactions_kcal_mol": [{"product": "CC#CO.CC(=O)[SiH3]", "barrier": 47.8, "reaction_energy": 23.1, "error": 0.6}, {"product": "C=CC(=O)C(C)(O)[SiH3]", "barrier": 48.8, "reaction_energy": -28.2, "error": 0.6, "type": "[1,3] hydrogen shift"}, {"product": "CC1=C([O-])C(C)([SiH3])[OH+]1", "barrier": 60.3, "reaction_energy": 34.7, "error": 0.6}, {"product": "C=C(O)[SiH3].CC#CO", "barrier": 61.9, "reaction_energy": 28.6, "error": 0.6}, {"product": "CC1=C(O)C(C)([SiH3])O1", "barrier": 72.2, "reaction_energy": -3.8, "error": 0.6}, {"product": "C=C=C(O)C(=C)[SiH3].O", "barrier": 72.7, "reaction_energy": 7.5, "error": 0.6, "type": "loss of water"}, {"product": "C.C=C=C(O)C(=O)[SiH3]", "barrier": 85.3, "reaction_energy": 5.7, "error": 0.6, "type": "loss of methane"}, {"product": "C=C=CO.CC(=O)[SiH3]", "barrier": 86.8, "reaction_energy": 18.2, "error": 0.6}, {"product": "C=C=C=O.CC(O)[SiH3]", "barrier": 100.3, "reaction_energy": 22.9, "error": 0.6}]}

* * *

{"reactant": "CN1CC1(O)CSC#CN", "reactions_kcal_mol": [{"product": "[CH2-]/[N+](C)=C(/O)CSC#CN", "barrier": 38.0, "reaction_energy": 23.4, "error": 0.7, "type": "ring opening"}, {"product": "CNCC(=O)CSC#CN", "barrier": 40.5, "reaction_energy": -18.8, "error": 0.7}, {"product": "CN1C[C@]12CS[C][C@H](N)O2", "barrier": 49.3, "reaction_energy": 17.1, "error": 0.7}, {"product": "[CH2-]/[N+](C)=C(\\O)CSC#CN", "barrier": 51.0, "reaction_energy": 22.2, "error": 0.8, "type": "ring opening"}, {"product": "CN1C[C@]12CS[C][C@@H](N)O2", "barrier": 53.3, "reaction_energy": 17.3, "error": 0.8}]}

* * *

{"reactant": "C=CCCN=S.FC1ONSS1", "reactions_kcal_mol": [{"product": "FC1ON(CCCCN=S)SS1", "barrier": 60.2, "reaction_energy": -21.4, "error": 2.2, "type": "addition"}]}

* * *

{"reactant": "CC#CC(C)=S.CCN(O)C=N", "reactions_kcal_mol": [{"product": "CCN(O)C1NSC(C)=C=C1C", "barrier": 33.9, "reaction_energy": 2.0, "error": 0.8, "type": "[4+2] cycloaddition"}, {"product": "CC=C=C(C)S/N=C/N(O)CC", "barrier": 49.6, "reaction_energy": -7.5, "error": 0.8, "type": "addition"}, {"product": "CCN(C=N)O/C(C)=C/C(C)=S", "barrier": 53.1, "reaction_energy": -30.0, "error": 0.8, "type": "addition"}, {"product": "CC=C=C(C)SC(=N)N(O)CC", "barrier": 54.3, "reaction_energy": -20.3, "error": 0.9, "type": "addition"}]}

* * *

{"reactant": "CC(=O)C/C=C/C(O)O", "reactions_kcal_mol": [{"product": "CC(=O)C/C=C/C=O.O", "barrier": 45.4, "reaction_energy": 5.8, "error": 0.4, "type": "loss of water"}, {"product": "C=C(O)C/C=C/C(O)O", "barrier": 69.3, "reaction_energy": 10.9, "error": 0.4, "type": "[1,3] hydrogen shift"}, {"product": "CC(=O)CC[C@H]1O[C@@H]1O", "barrier": 73.0, "reaction_energy": 11.2, "error": 0.4}, {"product": "C#CC(O)O.C=C(C)O", "barrier": 75.3, "reaction_energy": 50.3, "error": 0.4}, {"product": "CC(=O)CC=C=CO.O", "barrier": 77.5, "reaction_energy": 31.1, "error": 0.4, "type": "loss of water"}, {"product": "C=CCC(C)=O.O=CO", "barrier": 78.0, "reaction_energy": 1.2, "error": 0.4, "type": "loss of formic acid"}]}

* * *

{"reactant": "C=C(NCCC)SC(=O)N=O", "reactions_kcal_mol": [{"product": "CCCNC(=S)CON=C=O", "barrier": 19.5, "reaction_energy": -20.0, "error": 0.8, "type": "[3,3] sigmatropic shift"}, {"product": "C=C=NCCC.O=NC(O)=S", "barrier": 33.4, "reaction_energy": 29.8, "error": 2.1}, {"product": "C=NC(=C)SC(=O)N=O.CC", "barrier": 106.7, "reaction_energy": 24.9, "error": 2.1, "type": "loss of ethane"}]}

* * *

{"reactant": "CC(O)/C=C/c1ccncc1", "reactions_kcal_mol": [{"product": "C=C/C=C/c1ccncc1.O", "barrier": 71.9, "reaction_energy": 10.0, "error": 0.8, "type": "loss of water"}, {"product": "C=Cc1ccncc1.CC=O", "barrier": 72.7, "reaction_energy": 15.2, "error": 2.2, "type": "loss of acetaldehyde"}]}

* * *

{"reactant": "C=NC(F)CF.CC1=NOC1=O", "reactions_kcal_mol": [{"product": "CC1C(=O)ON1C/N=C(\\F)CF", "barrier": 26.2, "reaction_energy": -25.6, "error": 0.8, "type": "addition"}, {"product": "CC1(C/N=C(\\F)CF)NOC1=O", "barrier": 27.9, "reaction_energy": -29.2, "error": 0.8, "type": "addition"}, {"product": "CC1=NOC1(O)C/N=C(\\F)CF", "barrier": 43.3, "reaction_energy": -12.9, "error": 0.8, "type": "addition"}]}

* * *

{"reactant": "C=NC(C#N)(C=S)COSC", "reactions_kcal_mol": [{"product": "C#N.CSOC/C(C#N)=C\\S", "barrier": 35.9, "reaction_energy": -3.6, "error": 0.8, "type": "loss of hydrogen cyanide"}, {"product": "CSOCC1=NCSC1C#N", "barrier": 42.9, "reaction_energy": -27.6, "error": 0.8}, {"product": "C#N.CSOCC(=C=N)C=S", "barrier": 49.3, "reaction_energy": 13.7, "error": 0.8, "type": "loss of hydrogen cyanide"}, {"product": "C=NC(C#N)(C=S)CO.C=S", "barrier": 56.1, "reaction_energy": 9.1, "error": 0.8}, {"product": "C=O.C=[N+]=C(C#N)C=S.C[S-]", "barrier": 64.5, "reaction_energy": 43.9, "error": 2.1}]}

* * *

{"reactant": "C#CC(N)CSN", "reactions_kcal_mol": [{"product": "NS/C=C1\\CC1N", "barrier": 65.3, "reaction_energy": 4.8, "error": 0.5}, {"product": "C#CC=N.[CH2-][SH+]N", "barrier": 73.0, "reaction_energy": 68.9, "error": 0.5}, {"product": "C#C.N=CCSN", "barrier": 76.6, "reaction_energy": 22.0, "error": 0.5, "type": "loss of acetylene"}]}

* * *

{"reactant": "CC(Br)=C=N", "reactions_kcal_mol": [{"product": "CC#CNBr", "barrier": 63.4, "reaction_energy": 32.7, "error": 2.2, "type": "[1,3] shift of a group"}, {"product": "CC1(Br)C=N1", "barrier": 64.7, "reaction_energy": 12.2, "error": 0.3}, {"product": "C=C(Br)C#N.[H][H]", "barrier": 69.4, "reaction_energy": 12.8, "error": 0.4, "type": "loss of hydrogen"}]}